Loss of methanethiol, calculated (gas phase, electronic energies; products apart; closed-shell steps only; machine-learned potential)

barrier, reaction energy in kJ/mol
CSCC(N)(O)SC>>CS.CSCC(N)=O  134 ± 2  -16 ± 2
CSCC(N)(O)SC>>CS.CSCC(=N)O  163 ± 2  +34 ± 2
CSC1(NN)CC=NC1>>CS.N/N=C1/CC=NC1  189 ± 3  +44 ± 3
CS[C@H](O)C(=S)[C@H](O)CN>>CS.NCC(O)C(=S)C=O  220 ± 3  +66 ± 3
CS[C@]1(Cl)NO[C@H]1C>>CC1ON=C1Cl.CS  245 ± 2  +54 ± 2
C/N=C(/N)C(F)(Cl)SC>>C=N/C(N)=C(\F)Cl.CS  262 ± 3  +126 ± 3
C/N=C(/N)C(F)(Cl)SC>>C=N/C(N)=C(/F)Cl.CS  269 ± 3  +127 ± 3
CS[C@H]1C=C(O)[C@@H](Cl)C1>>CS.O=C1C=CCC1Cl  278 ± 3  +54 ± 3
CSC1(NN)CC=NC1>>CS.NNC1=CN=CC1  306 ± 9  +74 ± 3